[R]CC(F)[SiH3] (loss of hydrogen fluoride): calculated barriers for 5 substituents R (gas phase, no zero-point energy; products apart; closed-shell steps only; lowest routes found; from a machine-learned potential, ±0.4 kcal/mol)

R = methylthio: CSCC(F)[SiH3] → CS/C=C/[SiH3].F

R,barrier / kcal/mol,reaction energy / kcal/mol
propargyl,57.5,7.6
H,56.7,9.7
isopropyl,55.6,6.5
methylthio,56.6,5.0
ethyl,55.8,6.6